Loss of hydrogen, calculated (gas phase, electronic energies; products apart; closed-shell steps only; ±0.4 kcal/mol)

reaction energy, barrier in kcal/mol
ClC/C=C/CCl → Cl/C=C\C=C/Cl.[H][H]: 32.0, 95.1
C[C@H]1OC[C@H](O)O1 → CC(=O)OCC=O.[H][H]: 16.7, 63.4
N=C/C(O)=N/CCl → N=CC(=O)/N=C\Cl.[H][H]: 29.8, 61.7
CC/C=C/CCl → C/C=C\C=C/Cl.[H][H]: 32.4, 93.4
OC/C=C/CCl → O=C/C=C/CCl.[H][H]: 22.1, 93.5
CNC(S)CCl → CNC(=S)CCl.[H][H]: 13.5, 72.7